Calculated reactions, lowest barriers found (gas phase, electronic energies; reactants and products apart; closed-shell steps only; ±0.5 kcal/mol)

Reactions of N=CNCCN.O=CC(O)CF
- NCC/N=C\N[C@H](O)[C@@H](O)CF: ΔE = -9.3 kcal/mol, barrier 39.1 kcal/mol
Reactions of O/C=C(\CO)CBr
- C=C(C=O)CBr.O: ΔE = 4.9 kcal/mol, barrier 32.6 kcal/mol
- C=C(CO)C(O)Br: ΔE = 2.4 kcal/mol, barrier 40.1 kcal/mol
- Br.C=C(C=O)CO: ΔE = 12.3 kcal/mol, barrier 44.8 kcal/mol
- O=CC(CO)CBr: ΔE = -2.6 kcal/mol, barrier 65.6 kcal/mol
- C=O.O/C=C\CBr: ΔE = 22.6 kcal/mol, barrier 76.6 kcal/mol
Reactions of C=C(C[SiH2]CCCN)/N=C/C
- C/C=N/C(C)=C\[SiH2]CCCN: ΔE = -1.7 kcal/mol, barrier 81.8 kcal/mol
- C/C=N/[C@H]1C[SiH2][C@@H](CCN)C1: ΔE = -11.0 kcal/mol, barrier 103.0 kcal/mol
Reactions of NO/C=C/CCO
- C=CCON.C=O: ΔE = 23.5 kcal/mol, barrier 51.9 kcal/mol
- NOC1CCCO1: ΔE = -16.5 kcal/mol, barrier 64.3 kcal/mol
- NOCC1CCO1: ΔE = 11.6 kcal/mol, barrier 76.9 kcal/mol
- C/C=C/ON.C=O: ΔE = 19.4 kcal/mol, barrier 92.4 kcal/mol
Reactions of CCC(C)(CN)/C(C)=C(\C)N
- CC[C@](C)(CN)[C@H](C)C(C)=N: ΔE = -6.9 kcal/mol, barrier 65.8 kcal/mol
Reactions of CC#COC(=O)C#N
- C=C[C]OC(=O)C#N: ΔE = 27.5 kcal/mol, barrier 70.0 kcal/mol